Calculated reaction energies (gas phase, no zero-point energy; ±2 kcal/mol)

CC1=C=[C:1](N)[CH:2]=C=C1>>C/C(C#[C:1]N)=C/C#[CH:2]
broken C1–C2
reaction energy -11.3 kcal/mol

CC1=[C:1]=C(N)C=[C:2]=C1>>CC1=C[C:2]2=[C:1]1C(N)=C2
formed C1–C2
reaction energy 22.9 kcal/mol

CC1=[C:1]=C([NH2:2])C=C=C1>>CC1=[CH:1]C(=[NH:2])C=C=C1
broken N2–H3; formed C1–H3
reaction energy -23.2 kcal/mol

CC1=[C:1]=C(N)[CH:2]=C=C1>>CC1=[CH:1]C(N)=[C:2]=C=C1
broken C2–H3; formed C1–H3
reaction energy -31.5 kcal/mol